Easiest reactions found, calculated (electronic energies, gas phase; products apart; machine-learned potential, ±2 kJ/mol)

reactant: CCC(S)O/C=C/O
product: CCC=S.O=CCO
barrier: 150 kJ/mol
reaction energy: 19 kJ/mol

reactant: CCC(S)O/C=C/O
product: CCC=S.O/C=C/O
barrier: 173 kJ/mol
reaction energy: 68 kJ/mol

reactant: CCC(S)O/C=C/O
product: C/C=C\S.O=CCO
barrier: 198 kJ/mol
reaction energy: 21 kJ/mol

reactant: CCC(S)O/C=C/O
product: CC[C@@H]1OC[C@H](O)S1
barrier: 203 kJ/mol
reaction energy: -93 kJ/mol

* * *

reactant: OCOCC(F)Cl
product: C=O.OCC(F)Cl
barrier: 206 kJ/mol
reaction energy: 66 kJ/mol

reactant: OCOCC(F)Cl
product: Cl.OCO/C=C/F
barrier: 270 kJ/mol
reaction energy: 99 kJ/mol

reactant: OCOCC(F)Cl
product: OCOC(F)CCl
barrier: 280 kJ/mol
reaction energy: -25 kJ/mol

reactant: OCOCC(F)Cl
product: ClC1COCO1.F
barrier: 282 kJ/mol
reaction energy: 14 kJ/mol

reactant: OCOCC(F)Cl
product: Cl.OCO/C=C\F
barrier: 288 kJ/mol
reaction energy: 93 kJ/mol

reactant: OCOCC(F)Cl
product: F.OCO/C=C/Cl
barrier: 309 kJ/mol
reaction energy: 65 kJ/mol

reactant: OCOCC(F)Cl
product: C=C(F)Cl.OCO
barrier: 342 kJ/mol
reaction energy: 72 kJ/mol

reactant: OCOCC(F)Cl
product: O=COCC(F)Cl.[H][H]
barrier: 363 kJ/mol
reaction energy: 46 kJ/mol